Calculated start, saddle point and product (gas phase, no zero-point energy; from a machine-learned potential, ±3 kJ/mol)

O=C=C1[C@@H]2C=N[C@H]12 → O=C=C1C=CN=C1 (ring opening)

10
reactant, positions in Å
O 0.99 0.27 -3.15
C 0.63 0.15 -2.05
C 0.28 -0.00 -0.81
C -0.29 0.69 0.39
C 0.48 0.14 1.57
N 0.32 -1.12 1.36
C -0.52 -0.79 0.14
H -0.99 1.51 0.32
H 1.07 0.59 2.36
H -1.43 -1.31 -0.10

10
transition state, 92 kJ/mol above the reactant
O 0.86 0.25 -3.16
C 0.55 0.13 -2.04
C 0.16 -0.01 -0.80
C -0.06 0.88 0.32
C 0.36 0.12 1.53
N 0.39 -1.15 1.30
C -0.31 -1.17 -0.00
H -0.67 1.78 0.31
H 0.66 0.56 2.47
H -1.39 -1.28 0.10

10
product, -298 kJ/mol relative to the reactant
O -0.09 0.33 -3.10
C -0.04 0.20 -1.96
C 0.01 0.03 -0.64
C 0.27 1.01 0.39
C 0.21 0.29 1.55
N -0.06 -1.06 1.34
C -0.18 -1.23 0.06
H 0.46 2.06 0.25
H 0.35 0.66 2.55
H -0.39 -2.18 -0.40

Changing bonds at start, saddle and product (Å; atoms numbered as listed): C4–C7 1.52, 2.09, 2.31


C[C@H]1CC[C@@]1(C)C(C)(F)F → C=C(F)[C@]1(C)CC[C@@H]1C.F (loss of hydrogen fluoride)

24
reactant, positions in Å
C -1.89 -1.31 0.68
C -0.48 -1.32 0.11
C -0.45 -1.43 -1.43
C -0.09 0.07 -1.52
C 0.30 0.03 -0.02
C 1.79 -0.23 0.16
C -0.13 1.21 0.83
C 0.63 2.49 0.63
F -1.46 1.48 0.60
F -0.05 0.85 2.15
H -2.54 -0.63 0.13
H -1.90 -1.01 1.73
H -2.31 -2.31 0.61
H 0.11 -2.08 0.64
H -1.39 -1.73 -1.90
H 0.35 -2.07 -1.80
H -0.97 0.69 -1.68
H 0.70 0.37 -2.21
H 2.39 0.59 -0.23
H 2.08 -1.13 -0.39
H 2.04 -0.38 1.21
H 0.62 2.77 -0.42
H 0.16 3.27 1.22
H 1.66 2.37 0.95

24
transition state, 266 kJ/mol above the reactant
C -1.78 -1.24 0.82
C -0.44 -1.32 0.11
C -0.55 -1.31 -1.44
C -0.04 0.14 -1.47
C 0.44 -0.03 -0.01
C 1.93 -0.39 0.07
C 0.27 1.11 0.91
C 0.57 2.46 0.61
F -1.71 1.68 0.47
F 0.07 0.80 2.15
H -2.37 -0.40 0.45
H -1.66 -1.12 1.89
H -2.32 -2.17 0.64
H 0.14 -2.15 0.52
H -1.55 -1.47 -1.83
H 0.13 -2.01 -1.92
H -0.85 0.86 -1.53
H 0.74 0.39 -2.20
H 2.56 0.44 -0.24
H 2.12 -1.23 -0.60
H 2.20 -0.69 1.08
H 1.09 2.62 -0.32
H -0.66 2.53 0.43
H 0.86 3.07 1.46

24
product, 74 kJ/mol relative to the reactant
C -1.67 -1.00 0.74
C -0.32 -1.31 0.12
C -0.36 -1.31 -1.43
C 0.21 0.12 -1.43
C 0.68 -0.10 0.02
C 2.12 -0.59 0.09
C 0.49 1.02 0.98
C 0.33 2.32 0.73
F -2.61 2.31 0.10
F 0.58 0.61 2.26
H -2.14 -0.14 0.27
H -1.58 -0.80 1.81
H -2.33 -1.85 0.61
H 0.12 -2.19 0.58
H -1.35 -1.44 -1.88
H 0.32 -2.03 -1.87
H -0.58 0.87 -1.51
H 0.99 0.36 -2.16
H 2.81 0.20 -0.20
H 2.26 -1.44 -0.58
H 2.37 -0.91 1.10
H 0.30 2.66 -0.29
H -1.75 2.18 0.44
H 0.29 3.03 1.54

Changing bonds at start, saddle and product (Å; atoms numbered as listed): C7–F9 1.37, 2.10, 3.47; C8–H23 1.09, 1.24, 2.11; F9–H23 2.49, 1.36, 0.93